Calculated reactions, lowest barriers found (gas phase, no zero-point energy; products apart; ±0.6 kcal/mol)

reactant: CN(N)C[Si](C)(C)CBr
product: C=NC.C[Si](C)(N)CBr
barrier: 48.4 kcal/mol
reaction energy: -22.5 kcal/mol

reactant: CN(N)C[Si](C)(C)CBr
product: CC[Si](C)(Br)CN(C)N
barrier: 61.7 kcal/mol
reaction energy: -25.1 kcal/mol

reactant: CN(N)C[Si](C)(C)CBr
product: C/N=C/[Si](C)(C)CBr.N
barrier: 64.9 kcal/mol
reaction energy: -9.0 kcal/mol

reactant: CN(N)C[Si](C)(C)CBr
product: C/N=C\[Si](C)(C)CBr.N
barrier: 70.1 kcal/mol
reaction energy: -5.1 kcal/mol

reactant: CN(N)C[Si](C)(C)CBr
product: C[NH+](N)[CH-][Si](C)(C)CBr
barrier: 72.9 kcal/mol
reaction energy: +42.6 kcal/mol

reactant: CN(N)C[Si](C)(C)CBr
product: CN(N)[Si](C)(C)CCBr
barrier: 84.2 kcal/mol
reaction energy: -17.4 kcal/mol